Calculated reactions, lowest barriers found (gas phase, electronic energies; products apart; closed-shell steps only; ±0.4 kcal/mol)

reaction, barrier, reaction energy (kcal/mol)
CC(N)C=N>>C=CC=N.N  74.5  14.5
CC(N)C=N>>N[C@@H]1C[C@@H]1N  89.1  13.9
CC(N)C=N>>C/C(N)=C\N  90.2  1.2
CC(N)C=N>>CC=N.[C-]#[NH+].[H][H]  95.9  55.2
CC(N)C=N>>CC(=N)C=N.[H][H]  103.3  26.2
CC(N)C=N>>C=N.CC=N  107.0  23.6